Computed reactions, easiest found (gas phase, no zero-point energy; products apart; ±0.8 kcal/mol)

reaction, barrier, reaction energy (kcal/mol)
CC#C/C(OC=N)=C(/C)N=O -> CC(=C=C=C(C)NC=O)N=O | 32.1 | -12.9
CC#C/C(OC=N)=C(/C)N=O -> C#N.CC#CC(=O)C(C)N=O | 38.2 | +5.5
CC#C/C(OC=N)=C(/C)N=O -> CC=C=C=C(C)N=O.N=C=O | 59.8 | -1.9
CC#C/C(OC=N)=C(/C)N=O -> C=C(N=O)C(=O)C#CC.C=N | 68.7 | +26.5
CC#C/C(OC=N)=C(/C)N=O -> C=C(N=O)C1(C#CC)NCO1 | 72.1 | +26.4
CC#C/C(OC=N)=C(/C)N=O -> C=C=C=C=C(C)N=O.N=CO | 86.4 | +30.9